Dissociation: 5 computed examples (electronic energies, gas phase; products in contact; closed-shell steps only; from a machine-learned potential)

barrier, reaction energy in kcal/mol
CC(S)(NO)NCCP | C/C(NO)=[NH+]\CCP.[SH-] | 36.3 ± 0.6 | +9.4 ± 0.7
C[C@H]1C[C@](C)(OC=S)N1 | CC1=[NH+]C(C)C1.O=C[S-] | 9.9 ± 0.6 | +9.0 ± 0.6
C=C(ON)N(C)C1CO1 | C=C=[N+](C)C1CO1.N[O-] | 70.7 ± 2.1 | +67.0 ± 2.1
O=C1N[C@H](OC(F)(F)F)[C@@H]1O | O=C1[NH+]=CC1O.[O-]C(F)(F)F | 38.8 ± 0.8 | +38.5 ± 0.8
O=C1CC(OC(F)(F)F)N1 | O=C1CC=[NH+]1.[O-]C(F)(F)F | 48.4 ± 0.7 | +46.5 ± 0.7